Calculated start, saddle point and product (gas phase, no zero-point energy; machine-learned potential, ±3 kJ/mol)

C=C(O)C(C)(Cl)CC → C=C(O)/C(C)=C/C.Cl (loss of hydrogen chloride)

Reactant (Å):
C -1.358 -1.087 1.890
C -1.389 -0.496 0.697
O -2.456 -0.703 -0.129
C -0.257 0.317 0.116
C 0.778 0.727 1.144
Cl -1.020 1.859 -0.516
C 0.355 -0.428 -1.076
C 1.495 0.296 -1.775
H -0.506 -0.990 2.541
H -2.193 -1.689 2.210
H -2.538 0.062 -0.707
H 0.306 1.211 1.995
H 1.489 1.419 0.702
H 1.321 -0.154 1.487
H 0.702 -1.386 -0.682
H -0.441 -0.650 -1.785
H 1.190 1.292 -2.091
H 2.367 0.394 -1.132
H 1.799 -0.259 -2.660

Transition state (Å), 171 kJ/mol above it:
C -1.337 -0.725 2.148
C -1.308 -0.457 0.821
O -2.292 -0.822 0.002
C -0.055 -0.007 0.260
C 0.786 0.973 0.963
Cl -1.944 1.639 -1.525
C 0.306 -0.462 -1.062
C 1.747 -0.322 -1.509
H -0.517 -0.455 2.792
H -2.162 -1.289 2.558
H -2.362 -0.090 -0.685
H 0.441 1.196 1.966
H 0.684 1.889 0.365
H 1.837 0.692 0.946
H -0.156 -1.426 -1.278
H -0.366 0.270 -1.622
H 2.077 0.714 -1.477
H 2.423 -0.921 -0.899
H 1.839 -0.662 -2.539

Product (Å), at 58 kJ/mol:
C -1.280 -0.666 2.322
C -1.052 -0.802 1.011
O -1.891 -1.613 0.293
C 0.084 -0.175 0.304
C 0.812 0.910 1.047
Cl -1.686 1.968 -2.087
C 0.429 -0.599 -0.927
C 1.540 -0.099 -1.793
H -0.614 -0.097 2.945
H -2.129 -1.156 2.773
H -1.939 -1.296 -0.612
H 0.111 1.657 1.419
H 1.544 1.409 0.422
H 1.334 0.495 1.908
H -0.126 -1.432 -1.347
H -0.988 1.179 -1.349
H 2.083 0.734 -1.356
H 2.253 -0.902 -1.985
H 1.152 0.220 -2.761

Changing bonds at start, saddle and product (Å; atoms numbered as listed): C4–Cl6 1.83, 3.08, 3.67; C7–H16 1.09, 1.14, 2.31; Cl6–H16 2.87, 2.09, 1.29


COC[C@H]1NC[C@H](O)S1 → COC/C=N/CC(O)S

Reactant (Å):
C -1.925 -1.960 2.280
O -0.927 -1.645 1.336
C -0.778 -0.256 1.194
C 0.280 0.016 0.155
N -0.145 -0.251 -1.191
C 0.822 0.356 -2.086
C 1.399 1.672 -1.500
O 2.805 1.544 -1.554
S 0.736 1.810 0.182
H -1.683 -1.545 3.263
H -2.900 -1.574 1.967
H -1.973 -3.042 2.349
H -0.481 0.196 2.149
H -1.724 0.211 0.887
H 1.175 -0.565 0.371
H -1.054 0.178 -1.329
H 0.374 0.514 -3.064
H 1.677 -0.310 -2.201
H 1.077 2.555 -2.052
H 3.195 2.313 -1.132

Transition state (Å), 158 kJ/mol above it:
C -1.354 -2.371 2.410
O -0.627 -2.022 1.246
C -0.647 -0.634 1.031
C 0.192 -0.367 -0.166
N -0.300 0.152 -1.229
C 0.533 0.831 -2.214
C 1.158 2.049 -1.498
O 2.366 1.554 -0.909
S 0.091 2.788 -0.264
H -0.915 -1.910 3.298
H -2.397 -2.056 2.324
H -1.309 -3.451 2.500
H -0.214 -0.082 1.872
H -1.665 -0.259 0.874
H 1.240 -0.636 -0.175
H -1.230 0.549 -1.133
H -0.107 1.134 -3.036
H 1.308 0.151 -2.558
H 1.408 2.769 -2.281
H 2.415 2.027 -0.070

Product (Å), at 48 kJ/mol:
C -0.964 -3.224 1.939
O -0.402 -2.547 0.838
C -0.602 -1.157 0.937
C 0.065 -0.508 -0.232
N -0.403 0.547 -0.752
C 0.364 1.137 -1.830
C 0.957 2.469 -1.399
O 1.920 2.188 -0.405
S -0.291 3.665 -0.855
H -0.523 -2.878 2.879
H -2.047 -3.074 1.983
H -0.753 -4.281 1.811
H -0.154 -0.776 1.865
H -1.666 -0.901 0.944
H 0.981 -0.990 -0.589
H -0.960 2.794 -0.089
H -0.297 1.311 -2.676
H 1.194 0.492 -2.143
H 1.423 2.944 -2.266
H 2.106 3.006 0.059

Bond lengths, start to saddle to product (Å; atoms in order): C4–S9 1.85, 3.16, 4.24; N5–H16 1.01, 1.02, 2.41; S9–H16 2.85, 2.74, 1.34